Calculated reactions and barriers (electronic energies, gas phase; relative to separate molecules; from a machine-learned potential, ±0.6 kcal/mol)

reactant: [CH2:1]=[O:2].c1c[cH:4]o[cH:3]1
product: C1=C[C@H:4]2O[C@@H:3]1[CH2:1][O:2]2
bonds: formed C1–C3, O2–C4
barrier: 22 kcal/mol
reaction energy: -1 kcal/mol

reactant: O=[CH2:1].c1c[cH:3]o[cH:2]1
product: O=[CH:1][CH:3]1C=C[CH2:2]O1
bonds: broken C1–H4; formed C1–C3, H4–C2
barrier: 46 kcal/mol
reaction energy: -9 kcal/mol

reactant: O=[CH2:1].c1c[cH:2][cH:3]o1
product: O=[CH:1][CH:3]1OC=C[CH2:2]1
bonds: broken C1–H4; formed C1–C3, H4–C2
barrier: 53 kcal/mol
reaction energy: -12 kcal/mol

reactant: O=[CH2:1].c1c[cH:2][cH:3]o1
product: O=[CH:1][CH:2]1C=CO[CH2:3]1
bonds: broken C1–H4; formed C1–C2, H4–C3
barrier: 58 kcal/mol
reaction energy: -12 kcal/mol

reactant: [CH2:1]=[O:2].o1[cH:5][cH:4][cH:3][cH:6]1
product: O1[C@@H:5]2[CH2:1][O:2][C@H:3]3[C@@H:4]2[C@@H:6]13
bonds: formed C1–C5, O2–C3, C4–C6
barrier: 58 kcal/mol
reaction energy: 28 kcal/mol

reactant: [CH2:1]=[O:2].c1co[cH:3]c1
product: c1co[c:3]([CH2:1][OH:2])c1
bonds: broken C3–H4; formed C1–C3, O2–H4
barrier: 63 kcal/mol
reaction energy: -21 kcal/mol

---

reactant: O=C[SH:1].c1c[cH:3]o[cH:2]1
product: O=C[S:1][CH:3]1C=C[CH2:2]O1
bonds: broken S1–H4; formed S1–C3, H4–C2
barrier: 31 kcal/mol
reaction energy: -4 kcal/mol

reactant: S[CH:1]=[O:2].c1c[cH:4]o[cH:3]1
product: S[C@H:1]1[O:2][C@H:3]2C=C[C@@H:4]1O2
bonds: formed C1–C4, O2–C3
barrier: 31 kcal/mol
reaction energy: 10 kcal/mol

reactant: C(=[O:1])[SH:2].c1c[cH:3][cH:4]o1
product: C1=C[CH:3]([O:1]C=[S:2])[CH2:4]O1
bonds: broken S2–H5; formed O1–C3, H5–C4
barrier: 33 kcal/mol
reaction energy: 2 kcal/mol

reactant: C(=[O:1])[SH:2].c1c[cH:3][cH:4]o1
product: C1=C[CH2:3][CH:4]([O:1]C=[S:2])O1
bonds: broken S2–H5; formed O1–C4, H5–C3
barrier: 33 kcal/mol
reaction energy: 0 kcal/mol

reactant: O=[CH:1]S.c1c[cH:3]o[cH:2]1
product: O=[C:1](S)[CH:3]1C=C[CH2:2]O1
bonds: broken C1–H4; formed C1–C3, H4–C2
barrier: 45 kcal/mol
reaction energy: -10 kcal/mol

---

reactant: N[C:1](C=O)=[O:2].c1c[cH:4]o[cH:3]1
product: N[C@:1]1(C=O)[O:2][C@H:4]2C=C[C@@H:3]1O2
bonds: formed C1–C3, O2–C4
barrier: 37 kcal/mol
reaction energy: 19 kcal/mol

reactant: O=CC([NH2:1])=[O:2].c1c[cH:3][cH:4]o1
product: O=CC(=[NH:1])[O:2][CH:4]1OC=C[CH2:3]1
bonds: broken N1–H5; formed O2–C4, H5–C3
barrier: 46 kcal/mol
reaction energy: 11 kcal/mol

reactant: NC(=O)[CH:1]=O.c1c[cH:3]o[cH:2]1
product: NC(=O)[C:1](=O)[CH:2]1C=C[CH2:3]O1
bonds: broken C1–H4; formed C1–C2, H4–C3
barrier: 47 kcal/mol
reaction energy: -8 kcal/mol

reactant: O=CC(=O)[NH2:1].c1c[cH:2][cH:3]o1
product: O=CC(=O)[NH:1][CH:3]1OC=C[CH2:2]1
bonds: broken N1–H4; formed N1–C3, H4–C2
barrier: 59 kcal/mol
reaction energy: -4 kcal/mol